Computed activation energies (gas phase, no zero-point energy; relative to the pair in contact; machine-learned potential, ±2 kJ/mol)

reaction, barrier (kJ/mol)
COCCl.[CH2-]C#N -> COCCC#N.[Cl-] | 29
COCCl.[CH2-]C#N -> CC#N.[CH]OC.[Cl-] | 73
COCCl.[CH2-]C#N -> CC#N.[CH2-]OCCl | 115
COCCl.[CH2-]C#N -> C=O.CCC#N.[Cl-] | 201